[1,3] hydrogen shift, calculated (gas phase, electronic energies; closed-shell steps only)

reaction energy, barrier in kJ/mol
NCSCOC(N)S | NCSCOC([NH3+])[S-] | 67 ± 2 | 128 ± 2
S=C=C(Br)C1(S)CC1 | [S+]#CC(Br)C1([S-])CC1 | 161 ± 9 | 219 ± 3
COCC/C([O-])=C/C(C)=O | COC/C=C(O)/C=C(\C)[O-] | 105 ± 2 | 227 ± 2
CC1CC(=S)C(=O)C(=O)O1 | CC1C=C(S)C(=O)C(=O)O1 | -29 ± 3 | 249 ± 3
COc1ccc(C2CNC2=O)cc1 | COc1ccc(C2CN=C2O)cc1 | 65 ± 4 | 266 ± 4
C=CC[C@H]1NC(=O)[C@@H]1N(C)C | C=CC[C@H]1N=C(O)[C@@H]1N(C)C | 66 ± 3 | 266 ± 3
N[C@H]1NC(=O)[C@H]1C(F)(F)F | N[C@H]1N=C(O)[C@H]1C(F)(F)F | 64 ± 3 | 267 ± 3
O=C[C@H]1NC(=O)[C@@H]1c1ccc(Cl)cc1 | O=C[C@H]1N=C(O)[C@@H]1c1ccc(Cl)cc1 | 63 ± 4 | 268 ± 4
O=C1N[C@H](C(F)(F)F)[C@H]1Cl | OC1=N[C@H](C(F)(F)F)[C@H]1Cl | 59 ± 3 | 271 ± 3
C=CC[C@H]1NC(=O)[C@@H]1CF | C=CC[C@H]1N=C(O)[C@@H]1CF | 68 ± 3 | 272 ± 3
O=C1N[C@H](C(F)F)[C@@H]1F | OC1=N[C@H](C(F)F)[C@@H]1F | 62 ± 3 | 278 ± 3
NC(=O)C1CC(=O)N1 | N/C(O)=C1/CC(=O)N1 | 119 ± 2 | 284 ± 2
CC(=O)CC1CC(=O)N1 | C=C(O)CC1CC(=O)N1 | 49 ± 3 | 290 ± 3
C=NC(=O)C(C)OC | C=N/C(O)=C(/C)OC | 61 ± 2 | 291 ± 2
C=C=C1CC(=O)[C@H]2C[C@H]2C1 | C=C=C1CC(O)=C2CC2C1 | 132 ± 2 | 313 ± 2
C=C(N)C(F)O/C=C\C | [CH-]=C([NH3+])C(F)O/C=C\C | 289 ± 3 | 317 ± 3
CON(C[C@H](O)Cl)[C@H](N)CO | CO[NH+](C[C-](O)Cl)C(N)CO | 256 ± 3 | 320 ± 3
C=C(N)C1(OC)CCCC1 | [CH-]=C([NH3+])C1(OC)CCCC1 | 292 ± 3 | 321 ± 3
CP(C)[C@H]1C(=O)N[C@@H]1CC(=O)O | CP(C)[C@H]1C(=O)N[C@@H]1C=C(O)O | 110 ± 4 | 324 ± 4
O=C1CC=C(F)C1O | OC1=CC=C(F)C1O | 56 ± 2 | 327 ± 2
COC(=O)C1CC(=O)N1 | COC(=O)C1C=C(O)N1 | 126 ± 3 | 364 ± 3
CO[C@H]1NC(=O)[C@@H]1P(C)C | COC1NC(O)=C1P(C)C | 119 ± 3 | 368 ± 3
COCC1CNC1=O | COCC1=C(O)NC1 | 127 ± 2 | 371 ± 2
C[C@H]1C(=O)N[C@H]1Cl | CC1=C(O)NC1Cl | 127 ± 2 | 372 ± 2
O=C1N[C@H](C(F)(F)F)[C@H]1Cl | OC1=C(Cl)C(C(F)(F)F)N1 | 120 ± 3 | 376 ± 3